Calculated reactions (electronic energies, gas phase; products apart, ions in contact; closed-shell steps only; machine-learned potential)

reactant: CC[NH:1]C(C(=S)C(C)C)=[NH:2]
product: CC/[N:1]=C(\C(=S)C(C)C)[NH2:2]
bonds: broken N1–H3; formed N2–H3
reaction energy: 14 ± 3 kJ/mol
barrier: 205 ± 3 kJ/mol

reactant: CC(C)C(=S)C([NH:3][CH2:2][CH3:1])=[NH:4]
product: CC(C)C(=S)C(=[NH:3])[NH2:4].[CH2:1]=[CH2:2]
bonds: broken C1–H5, C2–N3; formed N4–H5
reaction energy: 88 ± 3 kJ/mol
barrier: 258 ± 3 kJ/mol

reactant: CCNC(=N)[C:1](C(C)[CH3:3])=[S:2]
product: CCNC(=N)[C@@:1]1([SH:2])[C@@H](C)[CH2:3]1
bonds: broken C3–H4; formed C1–C3, S2–H4
reaction energy: 38 ± 3 kJ/mol
barrier: 314 ± 9 kJ/mol

reactant: CC[NH:1][C:2](=N)[C:3](=S)C(C)C
product: CC(C)[CH:3]=S.CC[N:1]=[C:2]=N
bonds: broken N1–H4, C2–C3; formed C3–H4
reaction energy: 113 ± 3 kJ/mol
barrier: 384 ± 3 kJ/mol

reactant: CCN[C:1](=[NH:2])[C:3](=S)C(C)C
product: CC(C)[CH:3]=S.CCN[C:1]#[N:2]
bonds: broken C1–C3, N2–H4; formed C3–H4
reaction energy: 97 ± 3 kJ/mol
barrier: 429 ± 3 kJ/mol

reactant: C[C@H](SC(=S)Cl)[C@:1](C)([NH2:2])[OH:3]
product: CC(SC(=S)Cl)[C:1](C)=[O:3].[NH3:2]
bonds: broken C1–N2, O3–H4; formed N2–H4
reaction energy: 36 ± 3 kJ/mol
barrier: 177 ± 3 kJ/mol

reactant: C[C@H](SC(=S)Cl)[C@:1](C)([NH2:2])[OH:3]
product: CC(SC(=S)Cl)[C:1](C)=[NH:2].[OH2:3]
bonds: broken C1–O3, N2–H4; formed O3–H4
reaction energy: 52 ± 3 kJ/mol
barrier: 233 ± 3 kJ/mol

reactant: C[C@H](SC(=S)Cl)[C@@:1](N)([CH3:2])[OH:3]
product: CC(SC(=S)Cl)[C:1](N)=[O:3].[CH4:2]
bonds: broken C1–C2, O3–H4; formed C2–H4
reaction energy: -15 ± 3 kJ/mol
barrier: 340 ± 3 kJ/mol

reactant: C[C:4](=O)[O:3][P+](O)(O)[O:2][C:1](=O)CC1CC1
product: C[C:4](=O)[O:2]P(O)(O)=[O:3].[O+]#[C:1]CC1CC1
bonds: broken C1–O2, O3–C4; formed O2–C4
reaction energy: 79 ± 4 kJ/mol
barrier: 153 ± 4 kJ/mol

reactant: [O-]/C=[CH:1]/[OH:2]
product: O=C[CH2:1][O-:2]
bonds: broken O2–H3; formed C1–H3
reaction energy: -4 ± 1 kJ/mol
barrier: 170 ± 1 kJ/mol

reactant: [O-]/[CH:1]=C/[OH:2]
product: O=[C:1]=C[O-:2].[H:3][H:4]
bonds: broken C1–H3, O2–H4; formed H3–H4
reaction energy: 126 ± 2 kJ/mol
barrier: 177 ± 1 kJ/mol

reactant: O/[CH:1]=C/[O-:2]
product: O/[C-:1]=C/[OH:2]
bonds: broken C1–H3; formed O2–H3
reaction energy: 131 ± 1 kJ/mol
barrier: 239 ± 1 kJ/mol

reactant: [O-]/[CH:2]=[CH:1]/[OH:3]
product: [O-][C:2]#[CH:1].[OH2:3]
bonds: broken C1–O3, C2–H4; formed O3–H4
reaction energy: -40 ± 1 kJ/mol
barrier: 290 ± 1 kJ/mol

reactant: [O-]/[CH:2]=[CH:1]/O
product: [H:3][H:4].[O-][C:2]#[C:1]O
bonds: broken C1–H3, C2–H4; formed H3–H4
reaction energy: 179 ± 1 kJ/mol
barrier: 373 ± 2 kJ/mol

reactant: C(=C/[c:2]1ccc[s:3]1)/[O-:1]
product: C1=C/[C:2](=C\C=C/[S-:3])[O:1]1
bonds: broken C2–S3; formed O1–C2
reaction energy: 210 ± 2 kJ/mol
barrier: 277 ± 2 kJ/mol

reactant: C(/c1cccs1)=[CH:1]/[O-:2]
product: C(/c1cccs1)=[C-:1]/[OH:2]
bonds: broken C1–H3; formed O2–H3
reaction energy: 188 ± 2 kJ/mol
barrier: 310 ± 2 kJ/mol

reactant: C(=C/[c:2]1c[cH:3]c[s:4]1)/[O-:1]
product: C1=C[C-:2]=C[CH:3](C=[S:4])[O:1]1
bonds: broken C2–S4; formed O1–C3
reaction energy: 311 ± 2 kJ/mol
barrier: 375 ± 9 kJ/mol

reactant: C[C:1]1([F:2])SCO[NH:3]1
product: C[C:1]1=[N:3]OCS1.[FH:2]
bonds: broken C1–F2, N3–H4; formed F2–H4
reaction energy: -5 ± 2 kJ/mol
barrier: 151 ± 2 kJ/mol

reactant: F[C:2]1([CH3:1])NOC[S:3]1
product: F[CH:2]1NOC[S:3][CH2:1]1
bonds: broken C1–H4, C2–S3; formed C1–S3, C2–H4
reaction energy: 5 ± 2 kJ/mol
barrier: 387 ± 2 kJ/mol

reactant: C(OC[B:2]1S[CH2:3]1)[CH3:1]
product: C1OC[B:2](S[CH3:3])[CH2:1]1
bonds: broken C1–H4, B2–C3; formed C1–B2, C3–H4
reaction energy: -85 ± 2 kJ/mol
barrier: 155 ± 2 kJ/mol

reactant: C[CH2:1]OC[B:2]1S[CH2:3]1
product: C[CH:1]1OC[B:2]1S[CH3:3]
bonds: broken C1–H4, B2–C3; formed C1–B2, C3–H4
reaction energy: 2 ± 2 kJ/mol
barrier: 211 ± 2 kJ/mol

reactant: CCOC[B:1]1S[CH2:2]1
product: CCOC[BH-:1]1[S+]=[CH:2]1
bonds: broken C2–H3; formed B1–H3
reaction energy: 118 ± 2 kJ/mol
barrier: 228 ± 2 kJ/mol

reactant: C1SB1C[O:3][CH2:2][CH3:1]
product: C1SB1C[OH:3].[CH2:1]=[CH2:2]
bonds: broken C1–H4, C2–O3; formed O3–H4
reaction energy: 80 ± 2 kJ/mol
barrier: 299 ± 2 kJ/mol

reactant: O=[C:1]([F:2])[SiH2:3]C(=S)S
product: S=C(S)[SiH2:3][F:2].[O+]#[C-:1]
bonds: broken C1–F2, C1–Si3; formed F2–Si3
reaction energy: -142 ± 2 kJ/mol
barrier: 66 ± 2 kJ/mol

reactant: O=[C:1]([F:2])[SiH2:3]C(=[S:4])[SH:5]
product: C1(=[S:5])[SiH2:3][S:4]1.[FH:2].[O+]#[C-:1]
bonds: broken C1–F2, C1–Si3, S5–H6; formed F2–H6, Si3–S4
reaction energy: 66 ± 2 kJ/mol
barrier: 86 ± 2 kJ/mol

reactant: F[C:2]([SiH2]C(=S)[SH:3])=[O:1]
product: F[C:2]1([OH:1])[SiH2]C(=S)[S:3]1
bonds: broken S3–H4; formed O1–H4, C2–S3
reaction energy: 54 ± 2 kJ/mol
barrier: 171 ± 2 kJ/mol

reactant: O=C(F)[SiH2:1]C(S)=[S:2]
product: O=C(F)[SiH:1]=C(S)[SH:2]
bonds: broken Si1–H3; formed S2–H3
reaction energy: 94 ± 2 kJ/mol
barrier: 196 ± 2 kJ/mol

reactant: C(=C/[NH2:2])/[O-:1]
product: C(=C/[NH-:2])/[OH:1]
bonds: broken N2–H3; formed O1–H3
reaction energy: 61 ± 1 kJ/mol
barrier: 91 ± 1 kJ/mol

reactant: CC1C[C:1]([NH2:2])([NH2:3])CCO1
product: CC1C[C:1](=[NH:3])CCO1.[NH3:2]
bonds: broken C1–N2, N3–H4; formed N2–H4
reaction energy: 52 ± 3 kJ/mol
barrier: 250 ± 3 kJ/mol

reactant: CC1OCC[C:2](N)([NH2:3])[CH2:1]1
product: CC1OCC[C:2](N)=[CH:1]1.[NH3:3]
bonds: broken C1–H4, C2–N3; formed N3–H4
reaction energy: 67 ± 3 kJ/mol
barrier: 308 ± 3 kJ/mol

reactant: C[CH:1]1[CH2:2]C(N)(N)CC[O:3]1
product: C/[CH:1]=[CH:2]\C(N)(N)CC[OH:3]
bonds: broken C1–O3, C2–H4; formed O3–H4
reaction energy: 70 ± 3 kJ/mol
barrier: 359 ± 3 kJ/mol

reactant: CC1OCC[C:2](N)([NH2:3])[CH2:1]1
product: CC(OCC[C:2](N)=[NH:3])[CH3:1]
bonds: broken C1–C2, N3–H4; formed C1–H4
reaction energy: 26 ± 3 kJ/mol
barrier: 363 ± 3 kJ/mol

reactant: CC1C[C:1](N)([NH2:2])[CH2:3]CO1
product: CC(C[C:1](N)=[NH:2])OC[CH3:3]
bonds: broken C1–C3, N2–H4; formed C3–H4
reaction energy: 28 ± 3 kJ/mol
barrier: 365 ± 3 kJ/mol

reactant: CC1CC(N)(N)C[CH2:1][O:2]1
product: CC1CC(N)(N)C[CH-:1][OH+:2]1
bonds: broken C1–H3; formed O2–H3
reaction energy: 349 ± 3 kJ/mol
barrier: 421 ± 3 kJ/mol

reactant: NC(=O)/C(=C/C=[CH:1]/N)[OH:2]
product: NC(=O)C(/C=C\[CH2:1]N)=[O:2]
bonds: broken O2–H3; formed C1–H3
reaction energy: 21 ± 3 kJ/mol
barrier: 145 ± 3 kJ/mol

reactant: N/C=C/C=C(\O)C([NH2:1])=[O:2]
product: N/C=C/C=C(\O)C(=[NH:1])[OH:2]
bonds: broken N1–H3; formed O2–H3
reaction energy: 58 ± 3 kJ/mol
barrier: 218 ± 3 kJ/mol

reactant: N/C=C/C=[C:1](\[OH:2])[C:3](=O)[NH2:4]
product: N/C=C/C=[C:1]=[O:2].[NH3:4].[O+]#[C-:3]
bonds: broken C1–C3, O2–H5, C3–N4; formed N4–H5
reaction energy: 171 ± 3 kJ/mol
barrier: 233 ± 3 kJ/mol

reactant: N/C=C/[CH:1]=C(/C([NH2:3])=[O:4])[OH:2]
product: N/C=C/[CH2:1]C(C(=[NH:3])[OH:4])=[O:2]
bonds: broken O2–H5, N3–H6; formed C1–H6, O4–H5
reaction energy: 48 ± 3 kJ/mol
barrier: 251 ± 3 kJ/mol

reactant: NC(=O)/C(O)=C/[CH:2]=C/[NH2:1]
product: NC(=O)/C(O)=C/[CH2:2]C=[NH:1]
bonds: broken N1–H3; formed C2–H3
reaction energy: 9 ± 3 kJ/mol
barrier: 279 ± 3 kJ/mol

reactant: C[C@@](F)(P)[C@@:1](C)([NH2:2])[Cl:3]
product: CC(F)(P)[C:1](C)=[NH:2].[ClH:3]
bonds: broken C1–Cl3, N2–H4; formed Cl3–H4
reaction energy: 61 ± 2 kJ/mol
barrier: 87 ± 2 kJ/mol

reactant: C[C@@:1](F)([PH2:2])[C@@:3](C)(N)[Cl:4]
product: C[C@@:1](F)([C@:3](C)(N)[PH2:2])[Cl:4]
bonds: broken C1–P2, C3–Cl4; formed C1–Cl4, P2–C3
reaction energy: 6 ± 2 kJ/mol
barrier: 185 ± 2 kJ/mol

reactant: C[C@](N)(Cl)[C@:1](C)([F:2])[PH2:3]
product: CC(N)(Cl)[C:1](C)=[PH:3].[FH:2]
bonds: broken C1–F2, P3–H4; formed F2–H4
reaction energy: 54 ± 2 kJ/mol
barrier: 212 ± 2 kJ/mol

reactant: C[C@](N)(Cl)[C@:2](P)([CH3:1])[F:3]
product: CC(N)(Cl)[C:2](P)=[CH2:1].[FH:3]
bonds: broken C1–H4, C2–F3; formed F3–H4
reaction energy: 52 ± 2 kJ/mol
barrier: 241 ± 2 kJ/mol

reactant: C[C@@:3](N)([C@:2](F)(P)[CH3:1])[Cl:4]
product: C[C:3](N)([CH3:1])[C:2](F)(P)[Cl:4]
bonds: broken C1–C2, C3–Cl4; formed C1–C3, C2–Cl4
reaction energy: 14 ± 2 kJ/mol
barrier: 263 ± 2 kJ/mol